Computed barriers for different R in [R]c1ccccc1 ([1,5] hydrogen shift) (gas phase, no zero-point energy; closed-shell steps only; lowest routes found; from a machine-learned potential)

R = methyl: Cc1ccccc1 → CC1=C=CC=CC1

| R | barrier (kJ/mol) | reaction energy (kJ/mol) |
|---|---|---|
| dimethylamino | 439 ± 3 | 287 ± 3 |
| carboxymethyl | 459 ± 2 | 315 ± 2 |
| methyl | 455 ± 1 | 317 ± 1 |
| hydroxy | 464 ± 1 | 300 ± 1 |
| trifluoromethoxy | 454 ± 3 | 312 ± 3 |